Isomers by computed energy, eV (gas phase, electronic energies; best shapes found; machine-learned potential, ±0.02 eV)

| isomer | energy |
|---|---|
| CC(SN)C(=O)O | 0.00 |
| CC(SN)=C(O)O | 0.85 |
| CC1SNC1(O)O | 1.02 |

| isomer | energy |
|---|---|
| C=C(Cl)CCC(C)=O | 0.00 |
| CC1CCC(Cl)=CO1 | 0.02 |
| CC1(C)C=C(Cl)CO1 | 0.22 |
| C=C(Cl)COC(=C)C | 0.91 |